Computed reactions and their energies (gas phase, electronic energies; machine-learned potential, ±0.5 kcal/mol)

product, reaction energy (kcal/mol)

N#CC1(N)SN1N
N#C/C(N)=[N+](\N)[S-]	-14  (ring opening)
N#CC(N)(S)N=N	-8
N#CC(=N)[NH+](N)[S-]	13

* * *

C/C(N)=C/C#CO
CC(=N)C=C=CO	-6  ([1,5] hydrogen shift)